Computed reactions, easiest found (gas phase, electronic energies; products apart)

reaction, barrier, reaction energy (kcal/mol)
C1=C2CPN(CP1)O2 -> C=NPCC(=O)C=P | 7 ± 1 | -32 ± 1
C=C(N=C=S)C(C)C -> CC(C)C1=NC(=S)C1 | 48 ± 1 | 21 ± 1
C=C(N=C=S)C(C)C -> CC1(C)C/C1=N/C=S | 67 ± 2 | 39 ± 1
C=C(N=C=S)C(C)C -> CC(C)C12CN1C2=S | 69 ± 1 | 47 ± 1
C=C(N=C=S)C(C)C -> C[C@H]1C[C@]1(C)N=C=S | 78 ± 2 | 10 ± 1
C=C(N=C=S)C(C)C -> C=C=NC=S.C=CC | 79 ± 1 | 57 ± 1
C=C(C)C(F)/N=C/C -> CC#N.CC(C)=CF | 50 ± 1 | 2 ± 1
C=C(C)C(F)/N=C/C -> C=C/N=C/C(=C)C.F | 66 ± 1 | 12 ± 1
C=C(C)C(F)/N=C/C -> C=C1C[C@H](C)N[C@H]1F | 66 ± 1 | -12 ± 1
C=C(C)C(F)/N=C/C -> C=CN1C(F)C1(C)C | 69 ± 1 | 17 ± 1
C=C(C)C(F)/N=C/C -> C=C=C.CC/N=C\F | 71 ± 1 | 38 ± 1
C=C(C)C(F)/N=C/C -> C#CC.CC/N=C\F | 72 ± 1 | 37 ± 1